Lowest calculated barriers found (electronic energies, gas phase; relative to separate molecules; ±1.5 kJ/mol)

Reactions of C#CCOC.C=CC=C

| product | reaction energy (kJ/mol) | barrier (kJ/mol) | kind |
|---|---|---|---|
| COCC1=CCC=CC1 | -257 | 95 | [4+2] cycloaddition |
| C=CCCC=C=COC | -106 | 126 | addition |
| C=CC(C)C=C=COC | -110 | 141 | addition |
| C=C=CCC(=C)COC | -106 | 176 | addition |